Calculated start, saddle point and product (gas phase, no zero-point energy; machine-learned potential, ±0.6 kcal/mol)

CC[C@]1(C)SCN[C@H]1C → C=N[C@@H](C)[C@@](C)(S)CC

Reactant (Å):
C -2.2 -1.7 0.5
C -1.4 -0.5 0.8
C -0.1 -0.3 0.0
C -0.3 -0.4 -1.5
S 1.1 -1.6 0.5
C 2.4 -0.5 0.1
N 2.0 0.8 0.6
C 0.6 1.0 0.5
C 0.3 2.2 -0.4
H -3.1 -1.8 1.1
H -1.6 -2.6 0.7
H -2.5 -1.8 -0.6
H -2.0 0.4 0.6
H -1.2 -0.4 1.9
H 0.6 -0.2 -2.0
H -0.7 -1.4 -1.8
H -1.1 0.4 -1.8
H 3.3 -0.8 0.6
H 2.6 -0.4 -0.9
H 2.3 0.9 1.6
H 0.2 1.3 1.5
H 0.7 3.1 0.0
H 0.8 2.1 -1.4
H -0.8 2.4 -0.6

Transition state (Å), 48.0 kcal/mol above it:
C -2.3 -1.7 0.5
C -1.5 -0.5 0.8
C -0.1 -0.5 0.2
C -0.2 -0.6 -1.3
S 1.0 -1.8 0.8
C 2.8 0.5 -0.2
N 2.0 0.7 0.7
C 0.5 0.9 0.6
C 0.3 2.1 -0.4
H -3.2 -1.7 1.1
H -1.8 -2.6 0.7
H -2.6 -1.7 -0.5
H -2.0 0.4 0.5
H -1.3 -0.4 1.9
H 0.7 -0.5 -1.8
H -0.5 -1.7 -1.6
H -1.0 0.1 -1.8
H 3.7 0.0 -0.0
H 2.5 0.7 -1.2
H 2.2 0.2 1.6
H 0.2 1.2 1.5
H 0.7 3.0 -0.0
H 0.6 1.9 -1.4
H -0.8 2.2 -0.5

Product (Å), at 14.6 kcal/mol:
C -2.4 -1.7 0.6
C -1.5 -0.4 0.6
C -0.1 -0.6 0.2
C 0.0 -0.9 -1.3
S 0.6 -1.9 1.2
C 2.8 1.4 -0.5
N 2.1 0.5 0.2
C 0.7 0.7 0.5
C 0.1 2.0 -0.0
H -3.4 -1.4 0.8
H -2.0 -2.4 1.4
H -2.3 -2.2 -0.3
H -2.0 0.3 -0.1
H -1.6 0.1 1.6
H 1.1 -1.0 -1.6
H -0.5 -1.8 -1.5
H -0.4 -0.1 -1.9
H 3.8 1.2 -0.8
H 2.3 2.3 -0.9
H 1.9 -1.6 1.0
H 0.7 0.8 1.6
H 0.7 2.9 0.3
H 0.0 2.0 -1.1
H -0.9 2.1 0.3

Bond lengths, start to saddle to product (Å; atoms in order): S5–C6 1.82, 3.10, 4.29; N7–H20 1.01, 1.02, 2.28; S5–H20 2.96, 2.50, 1.34